Lowest calculated barriers found (gas phase, no zero-point energy; products apart, ions in contact; closed-shell steps only; machine-learned potential, ±3 kJ/mol)

reaction, reaction energy, barrier (kJ/mol)
COCSCOC>>C=S.COCOC,+92,262
COCSCOC>>C=O.[CH2-][SH+]COC,+300,321
COCSCOC>>C=O.COCSC,+42,335
COCSCOC>>C=[S+][CH-]OC.CO,+220,336
COCSCOC>>[CH2-][OH+]CSCOC,+347,393
COC1(Cl)CC=C(N)N1>>COC1=[NH+]C(N)=CC1.[Cl-],-22,49
COC1(Cl)CC=C(N)N1>>COc1ccc(N)[nH]1.Cl,+29,78
COC1(Cl)CC=C(N)N1>>CO.NC1=CCC(Cl)=N1,+63,246
COC1(Cl)CC=C(N)N1>>COC1(Cl)CC=C([NH-])[NH2+]1,+180,265
COC1(Cl)CC=C(N)N1>>COC1(Cl)CCC(=N)N1,-45,278
COC1(Cl)CC=C(N)N1>>CN/C(N)=C\CC(=O)Cl,-20,288
COC1(Cl)CC=C(N)N1>>COC1(Cl)CCC(N)=N1,-60,309